Isomers, calculated energies in kcal/mol (gas phase, no zero-point energy; best shapes found; ±0.7 kcal/mol)

isomer,energy
C=C(C)[Si](C)(O)NC(C)C,0
C=C(C)[Si](C)(O)NCCC,3
CC(C)N[Si]1(C)OC1(C)C,26

---

isomer,energy
N[C@@H]1CO[C@@](O)(F)C1=O,0
NC(CO)C(=O)C(=O)F,1
NC1=C([O-])C(O)(F)[OH+]C1,56